[R]COC(C)=O with hydroxylamine (addition): calculated barriers for 8 substituents R (gas phase, no zero-point energy; relative to separate molecules; closed-shell steps only; lowest routes found; ±3 kJ/mol)

R = methyl: CCOC(C)=O.NO → CCOC(C)(O)NO

barrier relative to R = H, reaction energy (kJ/mol)
- H  0  8
- methyl  -21  3
- tert-butyl  -24  2
- silyl  -2  6
- fluoro  -22  -15
- trimethylsilyl  -25  1
- cyanomethyl  -11  0
- dihydroxyboryl  4  8
(R = H: 178 kJ/mol)